Calculated reactions, lowest barriers found (gas phase, electronic energies; relative to separate molecules; products apart, ions in contact; from a machine-learned potential)

reactant: CSC(=O)CO.[CH2-][S+](C)C
product: CSC(=O)C[O-].C[S+](C)C
barrier: -1.4 ± 0.7 kcal/mol
reaction energy: -11.1 ± 0.7 kcal/mol

reactant: C#CC(C)(S)NO
product: C#CC(C)([S-])[NH2+]O
barrier: 31.2 ± 0.5 kcal/mol
reaction energy: 15.2 ± 0.5 kcal/mol

reactant: C#CC(C)(S)NO
product: C#CC(C)(S)[NH2+][O-]
barrier: 50.5 ± 0.5 kcal/mol
reaction energy: 17.3 ± 0.5 kcal/mol

reactant: C#CC(C)(S)NO
product: C#CC(C)(O)NS
barrier: 55.0 ± 0.6 kcal/mol
reaction energy: -27.6 ± 0.5 kcal/mol

reactant: C#CC(C)(S)NO
product: C=C1SC1(C)NO
barrier: 60.0 ± 0.5 kcal/mol
reaction energy: -15.1 ± 0.5 kcal/mol

reactant: C#CC(C)(S)NO
product: C#CNC(C)(O)S
barrier: 90.8 ± 0.5 kcal/mol
reaction energy: -32.6 ± 0.5 kcal/mol

reactant: CSCC1(C)ON(N)C1=O
product: CSCC(C)(O)C(=O)N=N
barrier: 32.0 ± 0.7 kcal/mol
reaction energy: -26.1 ± 0.7 kcal/mol

reactant: C#CC(=S)C(N)(F)C(C)C
product: C#CC(=S)C(=N)C(C)C.F
barrier: 44.5 ± 0.7 kcal/mol
reaction energy: 11.8 ± 0.7 kcal/mol

reactant: C#CC(=S)C(N)(F)C(C)C
product: C#C/C(S)=C(\N)F.C=CC
barrier: 46.8 ± 0.7 kcal/mol
reaction energy: 25.1 ± 0.7 kcal/mol

reactant: C#CC(=S)C(N)(F)C(C)C
product: C#C[C@]1(S)N[C@]1(F)C(C)C
barrier: 52.6 ± 0.7 kcal/mol
reaction energy: 17.1 ± 0.7 kcal/mol

reactant: C#CC(=S)C(N)(F)C(C)C
product: C=C=C=S.CC(C)C(=N)F
barrier: 54.9 ± 0.7 kcal/mol
reaction energy: 14.4 ± 0.7 kcal/mol

reactant: C#CC(=S)C(N)(F)C(C)C
product: C#C[C]S.CC(C)C(=N)F
barrier: 58.5 ± 0.7 kcal/mol
reaction energy: 56.7 ± 0.7 kcal/mol

reactant: C#CC(=S)C(N)(F)C(C)C
product: C[C@H]1CCC2=C(S2)[C@@]1(N)F
barrier: 65.1 ± 0.7 kcal/mol
reaction energy: 4.5 ± 0.7 kcal/mol

reactant: C#CC(=S)C(N)(F)C(C)C
product: C=C1C[C@H](C)[C@@](N)(F)C1=S
barrier: 70.7 ± 2.1 kcal/mol
reaction energy: -37.1 ± 0.7 kcal/mol

reactant: C/N=C(/C)CO[SiH3]
product: C=C(C)[NH+](C)[SiH2][O-]
barrier: 49.3 ± 0.6 kcal/mol
reaction energy: -8.0 ± 0.5 kcal/mol

reactant: C/N=C(/C)CO[SiH3]
product: C=C(CO[SiH3])NC
barrier: 64.9 ± 0.5 kcal/mol
reaction energy: -1.1 ± 0.5 kcal/mol

reactant: C/N=C(/C)CO[SiH3]
product: C=NC(=C)C.O[SiH3]
barrier: 72.6 ± 0.5 kcal/mol
reaction energy: 10.1 ± 0.5 kcal/mol

reactant: C/N=C(/C)CO[SiH3]
product: C/N=C(/C)C=O.[SiH4]
barrier: 79.0 ± 0.5 kcal/mol
reaction energy: 41.3 ± 0.5 kcal/mol

reactant: C/N=C(/C)CO[SiH3]
product: CN/C(C)=C/O[SiH3]
barrier: 85.6 ± 0.5 kcal/mol
reaction energy: 0.0 ± 0.5 kcal/mol

reactant: C=C/C(CCC(C)=O)=N\C
product: C=C/C(C/C=C(/C)[O-])=[NH+]\C
barrier: 35.1 ± 0.7 kcal/mol
reaction energy: 33.7 ± 0.7 kcal/mol

reactant: C=C/C(CCC(C)=O)=N\C
product: C=N/C(=C\C)CCC(C)=O
barrier: 37.5 ± 0.7 kcal/mol
reaction energy: 2.3 ± 0.7 kcal/mol

reactant: C=C/C(CCC(C)=O)=N\C
product: C=CC1(NC)CCC(=C)O1
barrier: 41.3 ± 0.7 kcal/mol
reaction energy: 6.7 ± 0.7 kcal/mol

reactant: C=C/C(CCC(C)=O)=N\C
product: C=C=C1CCC(C)(O)N1C
barrier: 54.1 ± 0.7 kcal/mol
reaction energy: 12.1 ± 0.7 kcal/mol

reactant: C=C/C(CCC(C)=O)=N\C
product: C=C/C(C/C=C(/C)O)=N\C
barrier: 74.7 ± 0.7 kcal/mol
reaction energy: 7.3 ± 0.7 kcal/mol